Computed reactant, transition state and product (electronic energies, gas phase; ±0.5 kcal/mol)

C=C(F)N(C)SC → C/N=C(\C)F.C=S

15
reactant, positions in Å
C 1.71 -0.14 1.19
C 0.78 -0.91 0.63
F 0.36 -2.01 1.26
N 0.18 -0.76 -0.61
C 0.73 0.29 -1.46
S -1.51 -0.96 -0.68
C -2.11 0.50 0.18
H 2.16 -0.45 2.12
H 2.03 0.78 0.72
H 1.80 0.14 -1.55
H 0.26 0.21 -2.44
H 0.55 1.29 -1.06
H -1.73 0.53 1.20
H -3.19 0.40 0.21
H -1.85 1.41 -0.35

15
transition state, 39.5 kcal/mol above the reactant
C 1.06 0.32 0.92
C 0.23 -0.80 0.95
F -0.30 -1.08 2.15
N -0.38 -1.36 -0.06
C 0.29 -1.25 -1.36
S -2.03 0.08 -0.28
C -1.21 1.53 -0.03
H 1.70 0.45 0.06
H 1.45 0.70 1.86
H 1.20 -1.86 -1.33
H 0.55 -0.23 -1.64
H -0.38 -1.65 -2.11
H -0.02 1.12 0.51
H -1.54 2.13 0.81
H -0.88 2.09 -0.90

15
product, 5.6 kcal/mol relative to the reactant
C 1.15 0.38 0.99
C 0.41 -0.92 1.03
F -0.06 -1.14 2.28
N 0.15 -1.79 0.18
C 0.61 -1.66 -1.19
S -2.31 0.57 -0.64
C -2.15 2.16 -0.50
H 1.50 0.62 -0.00
H 2.01 0.32 1.67
H 1.19 -2.55 -1.44
H 1.21 -0.78 -1.39
H -0.26 -1.64 -1.84
H 0.50 1.17 1.35
H -2.64 2.72 0.29
H -1.55 2.74 -1.20

Bond lengths, start to saddle to product (Å; atoms in order): N4–S6 1.70, 2.20, 3.50; C7–H13 1.09, 1.37, 3.38; C1–H13 3.50, 1.40, 1.09